[R]C#N with acetic acid (addition): computed barriers for 8 substituents R (electronic energies, gas phase; relative to separate molecules; lowest routes found; ±0.6 kcal/mol)

R = methylsulfinyl: CC(=O)O.CS(=O)C#N → CC(=O)OC(=N)S(C)=O

R,barrier / kcal/mol,reaction energy / kcal/mol
difluoromethyl,19.7,-8.4
methylsulfinyl,19.5,-6.5
dimethylphosphino,26.4,4.0
amino,16.0,-11.5
aminomethyl,20.5,-2.9
dimethylamino,17.8,-10.3
fluoro,8.2,-25.5
chloromethyl,20.6,-4.7